Calculated barriers (gas phase, no zero-point energy; closed-shell steps only)

product, barrier (eV)

From CC(=S)OC1C=CP1O
CC(=S)O/C=C/C=P/O	0.69 ± 0.03  (ring opening)
CC(=S)O/C=C\C=P\O	1.15 ± 0.03  (ring opening)
CC(=S)O/C=C/C=P\O	1.41 ± 0.03  (ring opening)
C[C@@]1(S)O[C@H]2C=CP2O1	1.98 ± 0.03
CC(=S)OP1C=CC1O	2.71 ± 0.03
CC(=S)OC/C=C\P=O	2.93 ± 0.03

---

From O=C1CC2(N1)C(Cl)=C2Br
O=C1C/C(=C(\Cl)[C]Br)N1	1.04 ± 0.03  (ring opening)
OC1=NC2(C1)C(Cl)=C2Br	2.74 ± 0.03  ([1,3] hydrogen shift)
O=CN1CC12C(Cl)=C2Br	4.21 ± 0.09

---

From CC1(CN)CN=NCS1
C=NN=C.CC(=S)CN	2.23 ± 0.03  (retro-[4+2] cycloaddition)
C=N/N=C\C(C)(S)CN	2.87 ± 0.03
C/C(=C/N=N\CS)CN	3.11 ± 0.09
C=C(CN)C/N=N\CS	3.15 ± 0.03
C=N.CC1CN=NCS1	4.49 ± 0.03

---

From CC1=C(C)NC(C)C1
C=CCC(C)C(C)=N	3.01 ± 0.02
C=CC/C(C)=C(/C)N	3.08 ± 0.02
C.CC1=C(C)N=CC1	3.59 ± 0.09  (loss of methane)